Lowest calculated barriers found (electronic energies, gas phase; reactants and products apart; closed-shell steps only)

product, reaction energy, barrier (eV)

CCN/C(S)=N/C
CC[NH2+]/C([S-])=N/C	+0.42 ± 0.02	1.26 ± 0.02
CC/N=C(\S)NC	0.00 ± 0.02	1.97 ± 0.02
CCN=C=NC.S	+0.96 ± 0.02	1.99 ± 0.02
C=NC(=S)NCC.[H][H]	+1.01 ± 0.02	2.07 ± 0.02

C/C=N/[C@@]1(O)CCO[C@@H]1O
C/C=N/C(O)(C=O)CCO	+0.24 ± 0.03	1.77 ± 0.03
C/C=N/C(=O)C(O)OCC	+0.13 ± 0.03	3.51 ± 0.03

C#[N+][O-].C[Si](C)(Cl)CC1CC1
C[Si](C)(CC1CC1)O/N=C\Cl	-0.96 ± 0.03	1.43 ± 0.03
C[Si](Cl)(C/C=N\O)CC1CC1	-1.48 ± 0.03	1.99 ± 0.03
C/C=N\O[Si](C)(Cl)CC1CC1	-2.40 ± 0.03	2.18 ± 0.03
[CH]N(O)C[Si](C)(Cl)CC1CC1	+0.63 ± 0.03	3.34 ± 0.03

C=C=C1NNC[SiH2]1
C=C1[SiH2]C1=N.C=N	+1.11 ± 0.02	2.57 ± 0.02
C=C=C(N)[SiH2]C=N	-0.65 ± 0.02	2.91 ± 0.02

C=CCCC(N)[SiH3]
C[C@@H]1CC[C@@H]([SiH3])N1	-0.62 ± 0.02	2.32 ± 0.02
C[C@@H]1CC[C@H]([SiH3])N1	-0.66 ± 0.02	2.92 ± 0.02
C[C@@H]1CC[C@@]1(N)[SiH3]	-0.06 ± 0.02	3.73 ± 0.03
NC1([SiH3])CCCC1	-0.73 ± 0.02	4.29 ± 0.02

CON/C(=C/O)NO
CONC(=N)C=O.O	-1.62 ± 0.02	1.05 ± 0.03
C=O.N=C(CO)NO	-1.35 ± 0.03	1.25 ± 0.03
COC(O)C(=N)NO	-2.14 ± 0.02	1.44 ± 0.03
CO/N=C(/CO)NO	-0.48 ± 0.03	2.24 ± 0.03

N[C@@H]1N[C@@H]2O[C@H]12
N/C=[NH+]\C=C\[O-]	-0.61 ± 0.02	1.03 ± 0.02
N=CO/C=C/N	-1.10 ± 0.02	1.74 ± 0.02
NC1CC(=O)N1	-2.06 ± 0.02	2.77 ± 0.09
O[C@H]1N[C@H]2N[C@H]21	+0.14 ± 0.02	2.78 ± 0.09
N=C[C@H]1O[C@H]1N	-0.74 ± 0.02	2.88 ± 0.02

CO.COCC[Si](C)(C)Cl
CCOC.CO[Si](C)(C)Cl	-1.16 ± 0.03	1.91 ± 0.03
C.COCC[Si](C)(Cl)OC	-1.20 ± 0.03	1.95 ± 0.03
COC.C[Si](C)(Cl)CCO	+0.01 ± 0.03	3.27 ± 0.03